Calculated relative energies of isomers, kcal/mol (gas phase, electronic energies; best shapes found; ±0.6 kcal/mol)

CCCC(=O)C(Cl)CC  0
CC/C=C(/O)C(Cl)CC  11
CCC/C(O)=C(\Cl)CC  11